Calculated relative energies of isomers, kcal/mol (gas phase, no zero-point energy; best shapes found; ±0.5 kcal/mol)

C=C[C@@](Cl)(Br)N1BCC[C@@H]1N < N[C@@H]1CCBN2C[C@@H]1[C@]2(Cl)Br < NC1CC[BH-]1[N+]12CC1C2(Cl)Br
0.0, 23.6, 84.2

---

OCC1SCCS1 < SSC1CCOC1 < SCC1OCCS1 < SC1COCCS1 < C=C(S)SCCO < C=CSC(S)CO < S/C=C/OCCS < [S-]C1COCC[SH+]1
0.0, 6.5, 7.2, 9.5, 18.6, 21.8, 26.4, 53.4